Computed reactions, easiest found (gas phase, electronic energies; products apart; closed-shell steps only; machine-learned potential)

C=NNC(C)=C=C=S
→ C=N/N=C(\C)C=C=S: ΔE = -8.6 ± 0.6 kcal/mol, barrier 38.0 ± 0.6 kcal/mol
→ C#N.CC(=N)C=C=S: ΔE = -18.3 ± 0.6 kcal/mol, barrier 42.4 ± 0.6 kcal/mol
→ C=[NH+]/N=C(/C)C#C[S-]: ΔE = +9.4 ± 0.6 kcal/mol, barrier 65.9 ± 0.6 kcal/mol
→ C=C1NNCC1=C=S: ΔE = -4.5 ± 0.7 kcal/mol, barrier 69.1 ± 0.6 kcal/mol

OC1=C[C@@H]2C[C@]12Cl
→ OC1=C(Cl)CC=C1: ΔE = -47.2 ± 0.5 kcal/mol, barrier 25.9 ± 2.1 kcal/mol
→ OC1=C(Cl)[C@H]2C[C@@H]12: ΔE = -1.9 ± 0.5 kcal/mol, barrier 31.4 ± 0.5 kcal/mol
→ CC1(Cl)C=CC1=O: ΔE = -34.0 ± 0.5 kcal/mol, barrier 47.0 ± 0.5 kcal/mol
→ O=C1C[C@@H]2C[C@]12Cl: ΔE = -25.6 ± 0.5 kcal/mol, barrier 55.3 ± 0.5 kcal/mol
→ O=C=C[C@@H]1C[C@H]1Cl: ΔE = -23.9 ± 0.5 kcal/mol, barrier 69.2 ± 0.5 kcal/mol

CC(F)(ON)C(=C=N)NO
→ CC(F)(ON)C(=N)C(=N)O: ΔE = -62.3 ± 0.7 kcal/mol, barrier 35.0 ± 0.7 kcal/mol
→ CC(F)(ON)C(=N)C#N.O: ΔE = -50.5 ± 0.7 kcal/mol, barrier 37.3 ± 0.7 kcal/mol
→ CC(F)(O[NH-])/C(C=N)=[NH+]/O: ΔE = +26.0 ± 2.1 kcal/mol, barrier 44.4 ± 0.7 kcal/mol
→ C/C(F)=C(/C=N)NO.N=O: ΔE = +19.7 ± 0.7 kcal/mol, barrier 54.5 ± 0.8 kcal/mol
→ CC(F)(ON)/C(C=N)=N\O: ΔE = -20.2 ± 0.7 kcal/mol, barrier 54.6 ± 0.7 kcal/mol
→ CC(F)(ON)/C(C=N)=[NH+]/[O-]: ΔE = -16.7 ± 0.7 kcal/mol, barrier 63.4 ± 0.7 kcal/mol
→ CC(F)(C=C=N)ON.N=O: ΔE = +24.7 ± 0.7 kcal/mol, barrier 66.3 ± 0.7 kcal/mol

CNCS
→ C[NH2+]C[S-]: ΔE = +21.0 ± 0.3 kcal/mol, barrier 31.1 ± 0.3 kcal/mol
→ C=NC.S: ΔE = +17.3 ± 0.3 kcal/mol, barrier 41.2 ± 0.3 kcal/mol

CCC#CC(C)CCC
→ C=CC.CC=C=CCC: ΔE = +25.7 ± 0.4 kcal/mol, barrier 60.0 ± 0.4 kcal/mol
→ CCCC1(C)C=C1CC: ΔE = +19.0 ± 0.4 kcal/mol, barrier 77.2 ± 0.4 kcal/mol
→ C#CC(C)CCC.C=C: ΔE = +29.6 ± 0.4 kcal/mol, barrier 114.3 ± 0.4 kcal/mol

C=C(CC)C(C)=C=S
→ CCC1=C(C)C(=S)C1: ΔE = -2.7 ± 0.6 kcal/mol, barrier 29.3 ± 0.6 kcal/mol
→ C=C(CC)C1=C(C)S1: ΔE = +21.4 ± 0.6 kcal/mol, barrier 58.5 ± 0.6 kcal/mol
→ CC[C@@]12C[C@@]1(C)C2=S: ΔE = +16.4 ± 0.6 kcal/mol, barrier 64.2 ± 0.6 kcal/mol